Isomers by computed energy, kcal/mol (electronic energies, gas phase; best shapes found; ±0.6 kcal/mol)

CN=C=C(NC)C(C)(C)C#N < CN=C=C(N=C=C(C)C)NC < CNC#CN(C)N=C=C(C)C
0, 31, 65

C=NC(N)(CN)OCS < NCC(=O)CN(N)CS < N=NCC(CN)OCS < NCC1(OCS)CN1N < [CH2-]/[N+](N)=C(\CN)OCS
0, 11, 24, 37, 60

N#CC1=CCCC=N1 < N#CC1=NC=CCC1 < N#CC1=NCCC=C1 < N#CC1=N[C@@H]2C[C@@H]2C1 ≈ N#CC1=NC[C@@H]2C[C@H]12 < N#C[C@@H]1[C@H]2CC=CN12
0, 1, 2, 10, 10, 21

[C-]#[N+]C[SiH3] < C1C2[SiH2]N12 < [SiH3]C1C=N1 < [SiH3]N1C=C1 < [SiH2-]C1C=[NH+]1
0, 15, 22, 49, 65